Easiest reactions found, calculated (electronic energies, gas phase; products apart; closed-shell steps only; ±2 kJ/mol)

{
  "reactant": "CC#CC(F)(Cl)SC",
  "reactions_kj_mol": [
    {
      "product": "CSC(F)=C=C(C)Cl",
      "barrier": 172,
      "reaction_energy": -3,
      "type": "[1,3] shift of a group"
    },
    {
      "product": "C=C=C=C(F)SC.Cl",
      "barrier": 196,
      "reaction_energy": 103,
      "type": "loss of hydrogen chloride"
    },
    {
      "product": "C=S.CC=C=C(F)Cl",
      "barrier": 204,
      "reaction_energy": 125
    },
    {
      "product": "CSC1(F)C(C)=C1Cl",
      "barrier": 217,
      "reaction_energy": 37
    },
    {
      "product": "CSC(Cl)=C=C(C)F",
      "barrier": 240,
      "reaction_energy": -5,
      "type": "[1,3] shift of a group"
    },
    {
      "product": "C=C=C=C(Cl)SC.F",
      "barrier": 263,
      "reaction_energy": 68,
      "type": "loss of hydrogen fluoride"
    }
  ]
}

* * *

{
  "reactant": "C=C(N)N1CCC1C",
  "reactions_kj_mol": [
    {
      "product": "C=CCC/N=C(/C)N",
      "barrier": 180,
      "reaction_energy": -51
    },
    {
      "product": "CC(=N)N1CCC1C",
      "barrier": 231,
      "reaction_energy": -39,
      "type": "[1,3] hydrogen shift"
    }
  ]
}

* * *

{
  "reactant": "CCC[C@@H](N)[C@@H](C)CNO",
  "reactions_kj_mol": [
    {
      "product": "CCC[C@@H](N)[C@@H](C)C=N.O",
      "barrier": 259,
      "reaction_energy": -106,
      "type": "loss of water"
    },
    {
      "product": "CCC/C=C(\\C)CNO.N",
      "barrier": 306,
      "reaction_energy": 62,
      "type": "loss of ammonia"
    },
    {
      "product": "CC(C=N)CNO.CCC",
      "barrier": 438,
      "reaction_energy": 71
    },
    {
      "product": "C/C(=C/N)CNO.CCC",
      "barrier": 468,
      "reaction_energy": 72
    }
  ]
}

* * *

{
  "reactant": "CC(N)(F)CON",
  "reactions_kj_mol": [
    {
      "product": "CC(=N)CON.F",
      "barrier": 152,
      "reaction_energy": 70,
      "type": "loss of hydrogen fluoride"
    },
    {
      "product": "C=C(N)CON.F",
      "barrier": 198,
      "reaction_energy": 84,
      "type": "loss of hydrogen fluoride"
    },
    {
      "product": "C/C(N)=C\\ON.F",
      "barrier": 200,
      "reaction_energy": 88,
      "type": "loss of hydrogen fluoride"
    },
    {
      "product": "CC(N)(CF)ON",
      "barrier": 249,
      "reaction_energy": 17
    },
    {
      "product": "CC(N)(F)C=O.N",
      "barrier": 332,
      "reaction_energy": -120,
      "type": "loss of ammonia"
    }
  ]
}

* * *

{
  "reactant": "C=CC(C=O)OCCN",
  "reactions_kj_mol": [
    {
      "product": "C/C=C/C=O.NCC=O",
      "barrier": 195,
      "reaction_energy": -16
    },
    {
      "product": "O=CC1CCNCCO1",
      "barrier": 224,
      "reaction_energy": -52
    },
    {
      "product": "C=CC(C=O)O[CH-]C[NH3+]",
      "barrier": 283,
      "reaction_energy": 251,
      "type": "[1,3] hydrogen shift"
    },
    {
      "product": "C#C.NCCO/C=C/O",
      "barrier": 297,
      "reaction_energy": 196,
      "type": "loss of acetylene"
    },
    {
      "product": "C=CCOCCNC=O",
      "barrier": 302,
      "reaction_energy": -66
    },
    {
      "product": "C=CC1CO1.NCC=O",
      "barrier": 314,
      "reaction_energy": 98
    }
  ]
}

* * *

{
  "reactant": "CC1C=NCCN1C",
  "reactions_kj_mol": [
    {
      "product": "C=N/C=C/C.C=NC",
      "barrier": 253,
      "reaction_energy": 150,
      "type": "retro-[4+2] cycloaddition"
    },
    {
      "product": "CC1C=N[CH-]C[NH+]1C",
      "barrier": 282,
      "reaction_energy": 218,
      "type": "hydrogen shift"
    },
    {
      "product": "C=NCCN/C=C/C",
      "barrier": 288,
      "reaction_energy": 58
    },
    {
      "product": "C/C=C/NC/C=N\\C",
      "barrier": 382,
      "reaction_energy": 67
    }
  ]
}